Calculated barriers (electronic energies, gas phase; relative to separate molecules; closed-shell steps only; from a machine-learned potential)

product, barrier (kJ/mol)

Start: CC1=C=C(Br)NCC1
C=C.CC#CC(=N)Br	179 ± 2  (retro-[4+2] cycloaddition)
Br.CC1=C=C=NCC1	186 ± 2  (loss of hydrogen bromide)
CC1=CC[NH2+]C(Br)=[C-]1	242 ± 2  (hydrogen shift)
CC(=C=CBr)CC=N	295 ± 2
C/N=C(/Br)C1=C(C)C1	414 ± 9

Start: O=C=NC1=CCNSC1
O=C1N=C2CSNCC12	176 ± 3  (ring closure (ring of 4))
NC/C=C(\C=S)N=C=O	248 ± 3
[O-]/C=N/C1=CCN[S+]=C1	320 ± 3  ([1,4] hydrogen shift)
C1=CCNSC=1.N#CO	342 ± 3
O=C/N=C1/CSN2CC12	400 ± 3

Start: CC1CCC/C1=N\O
CC1CCC/C1=[NH+]\[O-]	238 ± 2  ([1,2] hydrogen shift)
CC1CCC=C1[N-][OH2+]	278 ± 2  ([1,4] hydrogen shift)
CC(C#N)CCCO	338 ± 9
C[C@H]1CCC[C@H]1N=O	346 ± 2  ([1,3] hydrogen shift)

Start: O=C(Cc1cccs1)O/N=C/CO
O=C1C=C2SC=C[C@H]2[C@@H](CO)NO1	203 ± 4
C=NOC(=O)Cc1cccs1.C=O	412 ± 4  (loss of formaldehyde)

Start: C/C(OP(=O)(O)O)=[O+]/[Al-]([Cl])([Cl])[Cl]
C=C([O][Al-]([Cl])([Cl])[Cl])O[P+](O)(O)O	131 ± 4  ([1,5] hydrogen shift)

Start: C#CCCC(F)[SiH3]
C#CCCC[SiH2]F	191 ± 2
C=C1CCC(F)[SiH2]1	224 ± 2
C=C(F)[SiH3].C=C=C	229 ± 2
FC1CCC=C[SiH2]1	238 ± 2
C#CC/C=C/[SiH3].F	240 ± 2  (loss of hydrogen fluoride)
C#CCCC=[SiH2].F	292 ± 2  (loss of hydrogen fluoride)

Start: CN1C=CN1Cl.NC(Cl)(Cl)N=O
CN1[C@H](N=O)[C@H](C(N)(Cl)Cl)N1Cl	177 ± 4

Start: O=C(CCF)O/N=C/c1ccco1
N#Cc1ccco1.O=C(O)CCF	155 ± 4

Start: CC(=O)/C=N/OC(=O)Cc1ccc(N)cc1
CC(=O)C#N.Nc1ccc(CC(=O)O)cc1	155 ± 5
CC(=O)/C=N/O[C@H]1C=C2C=CC(N)=C[C@@H]2O1	351 ± 5

Start: NC/N=C/CCS
C=CNCN.C=S	140 ± 2
NCN/C=C/CS	287 ± 2  ([1,3] hydrogen shift)
NCN1CCCS1	320 ± 2
C/C=N/CN.C=S	363 ± 2
SCCCN1CN1	370 ± 9

Start: CB(O)CC(C)(C)O
C=C(C)O.CB(C)O	257 ± 2
C.CC(C)(O)CB=O	271 ± 2  (loss of methane)
CB(O)C=C(C)C.O	272 ± 2  (loss of water)
C=C(C)CB(C)O.O	305 ± 2  (loss of water)
C.CB(O)CC(C)=O	350 ± 2  (loss of methane)
CB(C)O.CC(C)=O	354 ± 2  (loss of acetone)

Start: COc1ccc(C(F)CN(C)C)cc1
COc1ccc(/C=C/N(C)C)cc1.F	245 ± 4  (loss of hydrogen fluoride)